Lowest calculated barriers found (gas phase, no zero-point energy; relative to the pair in contact; products in contact; closed-shell steps only; from a machine-learned potential, ±0.7 kcal/mol)

Reactions of C=[N+]([O-])[O-].COC=C=O
  C=[N+]([O-])OC.O=C=C[O-]   barrier 34 kcal/mol, ΔE = 19 kcal/mol
Reactions of N#CN.[O-]c1ccccc1
  NC1=N[C@H]2C=C[C@@H]1C([O-])=C2   barrier 57 kcal/mol, ΔE = 41 kcal/mol
  NC1C=CC(=O)C=C1.[C-]#N   barrier 74 kcal/mol, ΔE = 29 kcal/mol
  N=C(N)C1C=CC=C=C1[O-]   barrier 92 kcal/mol, ΔE = 58 kcal/mol